Loss of ammonia, calculated reaction energy (gas phase, electronic energies; products apart; closed-shell steps only; ±0.6 kcal/mol)

reaction energy in kcal/mol
- CCC(O)(CCN)N=O → C=CC(O)(CC)N=O.N: 15.1
- CC[C@@](C)(N)[C@@H](C)COC → CC/C(C)=C(\C)COC.N: 15.8
- C[C@@H]1C=CCC[C@H]1N → CC1=CCCC=C1.N: 12.2
- CNC(N)C1=CC1 → C/N=C\C1=CC1.N: 10.4
- NCCCC(N)(F)Br → C=CCC(N)(F)Br.N: 15.6
- CN[C@@H](CN)C[C@H](C)Br → C=C(CC(C)Br)NC.N: 7.5
- CC(N)/C=N/CSC(=O)Cl → C=C/C=N/CSC(=O)Cl.N: 16.5
- CO[C@@H](O)[C@H](N)C(C)C → COC(O)C=C(C)C.N: 17.7
- CNC1=C(CN)C1 → C=C1C/C1=N\C.N: 8.5
- C/N=C(\CN)C(=N)O → C=NC(=C)C(=N)O.N: 12.6
- C[C@@](N)(F)CO[C@H](F)CCO → C=C(F)COC(F)CCO.N: 28.6
- C/C=C(\NC)N(C)N → C=N/C(=C/C)NC.N: -8.2